Substituent effects on [R]c1ccccc1 with hydrogen bromide (addition), computed (electronic energies, gas phase; relative to separate molecules; lowest routes found; machine-learned potential, ±0.8 kcal/mol)

R = oxiranyl: Br.c1ccc(C2CO2)cc1 → Br[C@H]1C=CC=C[C@@H]1[C@@H]1CO1

barrier, kcal/mol
Br.CC(C)c1ccccc1 → CC(C)[C@H]1C=CC=C[C@@H]1Br: 42.8
Br.c1ccc(C2CO2)cc1 → Br[C@H]1C=CC=C[C@@H]1[C@@H]1CO1: 44.8
Br.C#Cc1ccccc1 → C#C[C@H]1C=CC=C[C@@H]1Br: 49.4
Br.CC(C)(C)c1ccccc1 → CC(C)(C)[C@H]1C=CC=C[C@@H]1Br: 42.1
Br.O=Cc1ccccc1 → O=C[C@H]1C=CC=C[C@@H]1Br: 47.8
Br.OB(O)c1ccccc1 → OB(O)[C@H]1C=CC=C[C@@H]1Br: 40.0
Br.O=C(O)Cc1ccccc1 → O=C(O)C[C@H]1C=CC=C[C@@H]1Br: 42.2